Computed reactions, easiest found (gas phase, no zero-point energy; reactants and products apart; from a machine-learned potential)

reactant: C=C=CCOC.CO
product: COC/C=C(\C)OC
barrier: 201 ± 2 kJ/mol
reaction energy: -145 ± 1 kJ/mol

reactant: C=C=CCOC.CO
product: C=C(CCOC)OC
barrier: 206 ± 1 kJ/mol
reaction energy: -141 ± 1 kJ/mol

reactant: C=C=CCOC.CO
product: COC/C=C\COC
barrier: 225 ± 1 kJ/mol
reaction energy: -103 ± 1 kJ/mol

reactant: C=C=CCOC.CO
product: C=CC(COC)OC
barrier: 242 ± 1 kJ/mol
reaction energy: -114 ± 2 kJ/mol

---

reactant: C=C=C.CO
product: C=CC.C=O
barrier: 160 ± 1 kJ/mol
reaction energy: -78 ± 1 kJ/mol

reactant: C=C=C.CO
product: C=CCOC
barrier: 227 ± 1 kJ/mol
reaction energy: -108 ± 1 kJ/mol

reactant: C=C=C.CO
product: C=C(O)CC
barrier: 277 ± 9 kJ/mol
reaction energy: -190 ± 1 kJ/mol

---

reactant: C=C=CC(=O)O.CO
product: C=C(C=C(O)O)OC
barrier: 72 ± 2 kJ/mol
reaction energy: -68 ± 1 kJ/mol